Loss of hydrogen, calculated (gas phase, no zero-point energy; products apart; closed-shell steps only)

(barrier, reaction energy; kcal/mol)
- OC(Cl)C(F)(F)F → O=C(Cl)C(F)(F)F.[H][H]: 96.5 ± 0.5, +27.0 ± 0.5
- CC(C)(C)C(O)Cl → CC(C)(C)C(=O)Cl.[H][H]: 88.4 ± 0.5, +17.8 ± 0.5
- CC(C)C(O)Cl → CC(C)C(=O)Cl.[H][H]: 89.0 ± 0.5, +17.8 ± 0.4
- OC(Cl)CCl → O=C(Cl)CCl.[H][H]: 92.1 ± 0.3, +21.9 ± 0.3
- CSC(O)Cl → CSC(=O)Cl.[H][H]: 87.8 ± 0.4, +11.8 ± 0.3
- C=CC(O)Cl → C=CC(=O)Cl.[H][H]: 89.6 ± 0.4, +16.2 ± 0.3
- CCOC[SiH2]CBr → BrC[SiH]1CCOC1.[H][H]: 82.9 ± 0.5, +14.0 ± 0.5
- C/C(=C/O)NN → C=C(C=O)NN.[H][H]: 93.2 ± 0.5, +30.3 ± 0.4
- OC1OCN(O)/C1=C(\F)[SiH3] → ON1COC2O[SiH2]C(F)=C21.[H][H]: 48.9 ± 0.7, -1.5 ± 0.7
- OC(Cl)C1CCC1 → O=C(Cl)C1CCC1.[H][H]: 90.4 ± 0.5, +17.4 ± 0.5
- OC(Cl)Br → O=C(Cl)Br.[H][H]: 91.6 ± 0.3, +19.0 ± 0.3
- NC(O)Cl → NC(=O)Cl.[H][H]: 83.8 ± 0.3, +8.5 ± 0.3